Calculated barriers (gas phase, electronic energies; closed-shell steps only)

reaction, barrier (kJ/mol)
C#CN(CC)CC(C)(C)C>>C=C.C=C=NCC(C)(C)C  205 ± 3
C#CN(CC)CC(C)(C)C>>CCC1=CN1CC(C)(C)C  323 ± 3
C#CN(CC)CC(C)(C)C>>C#CNCC(C)(C)C.C=C  324 ± 3
C#CN(CC)CC(C)(C)C>>C#C.CC/N=C/C(C)(C)C  487 ± 9
CCC(C)CN(C)C#CO>>CC[C@@H]1C[C@@H](O)[C]N(C)C1  212 ± 4
CCC(C)CN(C)C#CO>>C[C@@H]1CC[C@H](O)[C]N(C)C1  219 ± 9
CCC(C)CN(C)C#CO>>CCC(C)C[N+](C)=C=C[O-]  223 ± 3
CCC(C)CN(C)C#CO>>C[C@@H]1[C@@H]([C]O)N(C)C[C@@H]1C  242 ± 9
C#CC1=C(N)C=CCO1>>C#CC(=O)/C(N)=C\C=C  121 ± 3
C#CC1=C(N)C=CCO1>>C=C=C1OCC=CC1=N  188 ± 3
C#CC1=C(N)C=CCO1>>C#CC1OC=CC=C1N  193 ± 3
C#CC1=C(N)C=CCO1>>NC1=CC2C=C=C1OC2  277 ± 3
C#CC1=C(N)C=CCO1>>C#C[C@@]12O[C@@H]1CC=C2N  285 ± 3
CCC(=O)C(=O)N(O)C=S>>CCC1(O)ON(C=S)C1=O  200 ± 3
CCC(=O)C(=O)N(O)C=S>>CCC(=C=O)OS/C=N/O  235 ± 3
CCC(=O)C(=O)N(O)C=S>>C=C.O=CC(=O)N(O)C=S  338 ± 3
CCC(=O)C(=O)N(O)C=S>>C/C=C(\O)C(=O)N(O)C=S  354 ± 3
O=C1CC2(CS2)N=C=N1>>C=C1CS1.N#CN=C=O  86 ± 3
O=C1CC2(CS2)N=C=N1>>N#C/N=C1/CSC(=O)C1  98 ± 3
O=C1CC2(CS2)N=C=N1>>C=C=O.N#C/N=C1\CS1  149 ± 3
O=C1CC2(CS2)N=C=N1>>N#C/N=C1\CC(=O)CS1  209 ± 3
C=C=C=C(C#N)C(Br)=C=O>>N#CC1=C(Br)C(=O)CC#C1  160 ± 3
C/C(=N\N)C(=O)N[SiH3]>>C/C(NN)=C(\[O-])[NH+]=[SiH2]  314 ± 9
C/C(=N\N)C(=O)N[SiH3]>>C.N=[N+]=C=C([O-])N[SiH3]  369 ± 3
C/C(=N\N)C(=O)N[SiH3]>>C/C(N=N)=C(\O)N[SiH3]  372 ± 2
CO[C@@H]1C[C@@H](O)C=NN1>>COC1C=CC=NN1.O  271 ± 3
CO[C@@H]1C[C@@H](O)C=NN1>>CO[C@@H]1[CH-][C@@H](O)C=N[NH2+]1  303 ± 3
CO[C@@H]1C[C@@H](O)C=NN1>>CO[C@@H]1C[C@H]2O[C@H]2NN1  328 ± 3